Easiest reactions found, calculated (gas phase, no zero-point energy; relative to separate molecules; products apart, ions in contact; closed-shell steps only)

Start: OCCC#[N+]CO
1. C=[OH+].N#CCCO; barrier 9.7 ± 0.5 kcal/mol   reaction energy 8.8 ± 0.5 kcal/mol  (dissociation)
2. C=C=[NH+]CO.C=O; barrier 44.9 ± 0.5 kcal/mol   reaction energy 22.7 ± 0.5 kcal/mol  (loss of formaldehyde)
3. OCC/C=N/C=[OH+]; barrier 56.4 ± 0.5 kcal/mol   reaction energy -2.6 ± 0.5 kcal/mol  ([1,3] hydrogen shift)
Start: CCC(=S)OCOC
1. C/C=C(/S)OCOC; barrier 60.5 ± 0.6 kcal/mol   reaction energy 16.2 ± 0.6 kcal/mol  ([1,3] hydrogen shift)
2. CCC=S.COC=O; barrier 64.3 ± 0.6 kcal/mol   reaction energy 4.6 ± 0.6 kcal/mol
3. CC=C=S.COCO; barrier 76.5 ± 0.6 kcal/mol   reaction energy 31.5 ± 0.6 kcal/mol
4. C=O.CCC(=S)OC; barrier 87.1 ± 0.6 kcal/mol   reaction energy 13.7 ± 0.6 kcal/mol  (loss of formaldehyde)
Start: NPC1CC1=S
1. C=C1SC1PN; barrier 27.4 ± 0.4 kcal/mol   reaction energy -9.0 ± 0.4 kcal/mol  ([1,3] shift of a group)
2. N/P=C\CC=S; barrier 28.6 ± 0.5 kcal/mol   reaction energy -18.4 ± 0.4 kcal/mol
3. C=CC(=S)PN; barrier 52.0 ± 0.4 kcal/mol   reaction energy -18.4 ± 0.4 kcal/mol
4. N=P.SC1=CC1; barrier 53.5 ± 0.4 kcal/mol   reaction energy 52.1 ± 0.4 kcal/mol
5. N[P-]C1CC1=[SH+]; barrier 55.1 ± 2.0 kcal/mol   reaction energy 31.9 ± 2.0 kcal/mol  ([1,4] hydrogen shift)
6. NP/C=C\C=S; barrier 63.9 ± 0.5 kcal/mol   reaction energy -16.1 ± 0.4 kcal/mol
Start: N=C1CO1.O=CCC1CC1
1. NC1(O/C=C\C2CC2)CO1; barrier 33.0 ± 0.7 kcal/mol   reaction energy -13.2 ± 0.7 kcal/mol  (addition)
Start: CC1(C)NCC(ON)O1
1. CC(C)=NCC(O)ON; barrier 42.7 ± 0.6 kcal/mol   reaction energy 7.3 ± 0.6 kcal/mol
2. C=C(C)OC(CN)ON; barrier 76.5 ± 0.6 kcal/mol   reaction energy 19.4 ± 0.6 kcal/mol
3. CC(C)(O)N/C=C/ON; barrier 81.7 ± 0.6 kcal/mol   reaction energy 18.4 ± 0.6 kcal/mol
Start: CNC[C@H](N)[C@H](F)C=O
1. CN1C[C@H](N)[C@H](F)[C@H]1O; barrier 30.0 ± 0.6 kcal/mol   reaction energy -9.1 ± 0.6 kcal/mol
2. C/N=C/[C@H](N)[C@H](F)CO; barrier 43.2 ± 0.6 kcal/mol   reaction energy 0.0 ± 0.6 kcal/mol
3. CNCC=N.O/C=C\F; barrier 43.6 ± 0.6 kcal/mol   reaction energy 31.2 ± 0.6 kcal/mol
4. CNCC(N)/C(F)=C\O; barrier 50.5 ± 0.6 kcal/mol   reaction energy 7.6 ± 0.6 kcal/mol
5. CN(C=O)CC(N)CF; barrier 76.3 ± 0.6 kcal/mol   reaction energy -14.6 ± 0.6 kcal/mol
6. CNCC(N)C=C=O.F; barrier 82.8 ± 0.7 kcal/mol   reaction energy 12.1 ± 0.6 kcal/mol  (loss of hydrogen fluoride)
7. CNC[C@@H]1N[C@@H](O)[C@H]1F; barrier 92.4 ± 0.6 kcal/mol   reaction energy 12.0 ± 0.6 kcal/mol
Start: CC#CN(C)C(F)CCO
1. CC#CN(C)/C=C/CO.F; barrier 40.0 ± 0.7 kcal/mol   reaction energy 16.1 ± 0.7 kcal/mol  (loss of hydrogen fluoride)
2. C[C@H]1[C]N(C)[C@H](F)CCO1; barrier 55.6 ± 0.7 kcal/mol   reaction energy 11.6 ± 0.7 kcal/mol
3. C[C@H]1[C]N(C)[C@H](F)[C@@H]1CO; barrier 59.2 ± 0.7 kcal/mol   reaction energy -4.0 ± 0.7 kcal/mol
4. CC=C=NC.OC/C=C/F; barrier 61.9 ± 0.7 kcal/mol   reaction energy 16.8 ± 0.7 kcal/mol
5. C=CC(F)N(C)C#CC.O; barrier 71.6 ± 0.7 kcal/mol   reaction energy 14.9 ± 0.7 kcal/mol  (loss of water)
6. C/C(O)=C1/CCC(F)N1C; barrier 88.5 ± 0.7 kcal/mol   reaction energy -36.2 ± 0.7 kcal/mol
7. C=O.CC#CN(C)C(C)F; barrier 98.1 ± 0.7 kcal/mol   reaction energy 19.9 ± 0.7 kcal/mol  (loss of formaldehyde)
Start: C1[BH-]2C3CC1[O+]23.C=C1C(=N)C1C
1. C[C@H]1C(N)=C1CB1C[C@H]2C[C@@H]1O2; barrier 30.9 ± 0.8 kcal/mol   reaction energy -33.6 ± 0.9 kcal/mol
2. CC1C(N)=C1CC1[BH-]2C3CC1[O+]23; barrier 56.3 ± 0.9 kcal/mol   reaction energy -22.3 ± 0.8 kcal/mol  (addition)
Start: CCC(C)(C)NCS
1. CCC(C)(C)[NH2+]C[S-]; barrier 28.7 ± 0.6 kcal/mol   reaction energy 17.0 ± 0.6 kcal/mol  ([1,3] hydrogen shift)
2. CC=C(C)C.NCS; barrier 76.2 ± 0.6 kcal/mol   reaction energy 16.1 ± 0.6 kcal/mol
3. C.CC/C(C)=N/CS; barrier 84.9 ± 2.1 kcal/mol   reaction energy 11.9 ± 0.6 kcal/mol  (loss of methane)
Start: CC(=N)[C@]1(C)SC[C@@H]1N
1. C/C(N)=C(\C)SCC=N; barrier 42.4 ± 0.6 kcal/mol   reaction energy 3.5 ± 0.6 kcal/mol
2. C/C(N)=C(/C)SCC=N; barrier 48.8 ± 0.6 kcal/mol   reaction energy 4.1 ± 0.6 kcal/mol
3. C/C(N)=C(\C)S/C=C/N; barrier 53.7 ± 0.6 kcal/mol   reaction energy 4.2 ± 0.6 kcal/mol
4. C=S.CC(=N)/C(C)=C\N; barrier 56.0 ± 2.1 kcal/mol   reaction energy 23.0 ± 0.6 kcal/mol  (retro-[2+2] cycloaddition)
5. C/C(N)=C(\C)C(N)C=S; barrier 56.5 ± 2.2 kcal/mol   reaction energy 8.1 ± 0.7 kcal/mol
6. C=CN.CC(=N)C(C)=S; barrier 65.7 ± 0.7 kcal/mol   reaction energy 22.6 ± 0.6 kcal/mol  (retro-[2+2] cycloaddition)
7. CC(=N)[C@]1(C)S[CH-][C@@H]1[NH3+]; barrier 70.3 ± 0.6 kcal/mol   reaction energy 61.6 ± 0.6 kcal/mol  ([1,3] hydrogen shift)
8. CC(=N)C(C)SCC=N; barrier 89.9 ± 0.6 kcal/mol   reaction energy 1.8 ± 0.6 kcal/mol
9. CSC(C)(C=N)C(C)=N; barrier 95.0 ± 0.7 kcal/mol   reaction energy 4.1 ± 0.6 kcal/mol
Start: C/N=C1/C=COCO1
1. C=O.CN=C=CC=O; barrier 41.7 ± 0.6 kcal/mol   reaction energy 33.4 ± 0.6 kcal/mol  (retro-[4+2] cycloaddition)
Start: [BH3-]N(C#[O+])CC
1. BN(C=O)CC; barrier 8.7 ± 0.4 kcal/mol   reaction energy -37.0 ± 0.4 kcal/mol  ([1,3] hydrogen shift)
2. BN=C=O.C=C.[H][H]; barrier 43.9 ± 0.4 kcal/mol   reaction energy 14.4 ± 0.4 kcal/mol
3. C=C.[BH3-]N=C=[OH+]; barrier 54.5 ± 0.4 kcal/mol   reaction energy 43.4 ± 0.4 kcal/mol  (loss of ethylene)
4. BN=C=O.CC; barrier 59.5 ± 0.5 kcal/mol   reaction energy -25.0 ± 0.4 kcal/mol  (loss of ethane)
5. [BH3-]/[N+](C=O)=C\C; barrier 70.8 ± 0.4 kcal/mol   reaction energy 0.5 ± 0.4 kcal/mol  ([1,3] hydrogen shift)